Loss of hydrogen chloride: 6 computed examples (gas phase, electronic energies; products apart; closed-shell steps only; ±2 kJ/mol)

reaction energy in kJ/mol
C[C@@H]1O[C@@]1(Cl)/C=N/S | CC1O/C1=C/N=S.Cl | 138
CO/C(F)=C/CCCl | C=C/C=C(\F)OC.Cl | 74
FC1=CCC(Cl)C1=S | Cl.FC1=CC=CC1=S | 83
CC(N)C(C)(C)C(=O)Cl | CC1NC(=O)C1(C)C.Cl | 40
CC(C)(Cl)C(O)CO | CC(C)=C(O)CO.Cl | 77
NC(=O)C1(Cl)COPC1 | Cl.NC(=O)C1=CPOC1 | 70